Computed reactions, easiest found (gas phase, electronic energies; reactants and products apart; closed-shell steps only)

# CC(C)[C@@H]1SS[C@@H]1C

| product | barrier (kJ/mol) | reaction energy (kJ/mol) | kind |
|---|---|---|---|
| CC(C)C1C(C)S1=S | 178 ± 9 | 45 ± 2 | [1,2] shift of a group |
| CC(C)C=S.CC=S | 249 ± 9 | 123 ± 2 | retro-[2+2] cycloaddition |

# C=C1NC=CC1C(C)C

| product | barrier (kJ/mol) | reaction energy (kJ/mol) | kind |
|---|---|---|---|
| C=CC.Cc1ccc[nH]1 | 199 ± 3 | 17 ± 3 | loss of propene |
| CC(C)[C@@H]1C=CN2C[C@H]12 | 310 ± 3 | 75 ± 3 |  |
| CC(C)[C@@H]1C2=[NH+][CH-][C@H]1C2 | 392 ± 3 | 364 ± 3 | ring closure (ring of 4) |
| C=C/C(=C\C=N)C(C)C | 403 ± 3 | 45 ± 3 |  |

# C=C(/N=C(\F)C(C)O)OC

| product | barrier (kJ/mol) | reaction energy (kJ/mol) | kind |
|---|---|---|---|
| COC1=N[C@@](F)([C@H](C)O)C1 | 160 ± 3 | -20 ± 3 | ring closure (ring of 4) |
| CO/C(C)=N/C(F)=C(/C)O | 227 ± 3 | -42 ± 3 | [1,5] hydrogen shift |
| C=C(N=C=C(C)O)OC.F | 269 ± 3 | 135 ± 3 | loss of hydrogen fluoride |

# C=NC1OCP1.CCOCCO

| product | barrier (kJ/mol) | reaction energy (kJ/mol) | kind |
|---|---|---|---|
| C=NC1OC[PH]1(CCO)OCC | 282 ± 4 | -54 ± 4 |  |

# C=C=C(N)NN.C=CCP(C)O

| product | barrier (kJ/mol) | reaction energy (kJ/mol) | kind |
|---|---|---|---|
| C=C(CCCP(C)O)/C(N)=N\N | 109 ± 4 | -205 ± 4 | addition |

# O=CN1CCOCO1

| product | barrier (kJ/mol) | reaction energy (kJ/mol) | kind |
|---|---|---|---|
| O=COCC/N=C\O | 236 ± 2 | -148 ± 2 |  |
| O=COCC/N=C/O | 268 ± 2 | -166 ± 2 |  |
| C1=N/OCOCCO/1 | 312 ± 2 | 179 ± 2 | [1,3] shift of a group |
| C=COCO/N=C\O | 326 ± 2 | 69 ± 2 |  |
| O=C1NCCOCO1 | 353 ± 2 | -192 ± 2 |  |
| C1CN2OCOC2O1 | 355 ± 2 | 34 ± 2 |  |
| C=CN(C=O)OCO | 362 ± 2 | 31 ± 2 |  |

# CC#CCC(=O)/C=C(/[O-])CC(F)(F)F

| product | barrier (kJ/mol) | reaction energy (kJ/mol) | kind |
|---|---|---|---|
| CC1=[C-]CC(=O)C1C(=O)CC(F)(F)F | 138 ± 4 | 84 ± 4 | ring closure (ring of 5) |
| C/[C-]=C1/CC(=O)C1C(=O)CC(F)(F)F | 205 ± 4 | 191 ± 4 | ring closure (ring of 4) |
| CC#C/C=C(/[O-])CC(=O)CC(F)(F)F | 261 ± 4 | 34 ± 4 | [1,3] hydrogen shift |

# CCC(N)(CF)CCCO

| product | barrier (kJ/mol) | reaction energy (kJ/mol) | kind |
|---|---|---|---|
| CCC([NH3+])([CH-]F)CCCO | 309 ± 3 | 289 ± 3 | [1,3] hydrogen shift |
| C=O.CCC(N)(CC)CF | 382 ± 3 | 73 ± 3 | loss of formaldehyde |
| CCC(=N)CCCO.CF | 435 ± 3 | 65 ± 3 | loss of fluoromethane |

# CC1=C(PO)CCC1

| product | barrier (kJ/mol) | reaction energy (kJ/mol) | kind |
|---|---|---|---|
| C[C@@]12CCC[C@@H]1P2O | 217 ± 9 | -4 ± 2 |  |
| CC1CCC/C1=P\O | 234 ± 2 | -5 ± 2 | [1,3] hydrogen shift |
| CC1=CCCC1.O=P | 258 ± 2 | 121 ± 2 |  |
| C[C@@H]1CCC[C@@]12OP2 | 265 ± 2 | 72 ± 2 |  |
| C=C1CCCC1=P.O | 288 ± 2 | 131 ± 2 | loss of water |
| CC1=CCCC1=P.O | 324 ± 2 | 102 ± 2 | loss of water |

# C=N[C@@H](CF)[C@@]1(C)CNPC1

| product | barrier (kJ/mol) | reaction energy (kJ/mol) | kind |
|---|---|---|---|
| C/N=C/CF.C=C1CNPC1 | 256 ± 3 | 105 ± 3 |  |
| C[C@@]12CPN[C@@H]1CN[C@H]2CF | 277 ± 9 | -67 ± 3 |  |
| C=NPC[C@@H](C)[C@H](CF)N=C | 429 ± 3 | 85 ± 3 |  |

# CO[C]C1=C(O)C1NS

| product | barrier (kJ/mol) | reaction energy (kJ/mol) | kind |
|---|---|---|---|
| COC#C/C(O)=C\NS | 27 ± 3 | -194 ± 3 | ring opening |
| CO[C]C1C=C1O.N=S | 203 ± 3 | 214 ± 9 |  |

# C=CC1(C)COC1=O

| product | barrier (kJ/mol) | reaction energy (kJ/mol) | kind |
|---|---|---|---|
| C=CC(C)=C=O.C=O | 250 ± 2 | 140 ± 1 | retro-[2+2] cycloaddition |
| CC1=CCC(=O)OC1 | 292 ± 2 | -66 ± 1 | [1,3] shift of a group |
| CC1(CO)C=CC1=O | 360 ± 1 | 63 ± 1 |  |
| C=CC1(C)CO1.[C-]#[O+] | 374 ± 1 | 107 ± 1 | loss of carbon monoxide |